CC(=O)OCF with 5 partners: lowest calculated barriers found (gas phase, no zero-point energy; reactants and products apart; from a machine-learned potential, ±0.6 kcal/mol)

| partner | products | barrier (kcal/mol) | reaction energy (kcal/mol) |
|---|---|---|---|
| hydroxylamine | CC(=O)NO.OCF | 31 | 1 |
| hydrogen fluoride | CC(O)(F)OCF | 34 | -1 |
| aniline | CC(O)(Nc1ccccc1)OCF | 36 | 2 |
| methanethiol | CSC(C)(O)OCF | 42 | 2 |
| phosphine | CC(O)(P)OCF | 53 | 3 |